Isomers, calculated energies in kJ/mol (gas phase, electronic energies; best shapes found; ±2 kJ/mol)

isomer,energy
O=C(CS)CCO,0
OCC/C(O)=C\S,41
OCCC1(O)CS1,46
OC/C=C(\O)CS,47
OC1(CS)CCO1,51
OC/C=C(/O)CS,54

isomer,energy
CC(=O)CCC(=O)CC(O)C(C)=O,0
CC(=O)CCC(=O)CC(O)CC=O,32
CCC(=O)C[C@H](OC(C)=O)[C@H]1CO1,89
CC(=O)CCC(=O)C[C@H](O)[C@H]1CO1,123
C=C(O)CCC(=O)C[C@H](O)[C@H]1CO1,185

isomer,energy
CCOC1(C)CN[SiH2]N1,0
CCOC(C)(C=N)N[SiH3],134
CCO[C@]1(C)[C@H](N)N1[SiH3],191
CCOC1(C)[CH-][NH2+][SiH2]N1,241

isomer,energy
CCN1C2COP1C(=N)S2,0
CCN1C(S)COP1C#N,3
CCN(C=S)P(C#N)OC,19
CCNP(C#N)O/C=C/S,53
CC[NH+]1C([S-])COP1C#N,109
C/C=N/C(S)COP=C=N,204